Calculated reaction energies (gas phase, no zero-point energy; ±0.3 kcal/mol)

C=C=C/C(C)=C/C
- C=C1C=C(C)C1C: ΔE -4.3 kcal/mol
- C#C/C=C(/C)CC: ΔE 1.0 kcal/mol
- C=C/C=C(/C)C=C: ΔE -13.1 kcal/mol
- CC1=CC=CC1C: ΔE -29.3 kcal/mol